Easiest reactions found, calculated (gas phase, electronic energies; relative to separate molecules; ±3 kJ/mol)

{
 "reactant": "CB1C=C(O)C1.SCS",
 "reactions_kj_mol": [
  {
   "product": "CB1CC(O)(SCS)C1",
   "barrier": 172,
   "reaction_energy": -58,
   "type": "addition"
  }
 ]
}